Calculated barriers (electronic energies, gas phase; relative to separate molecules; closed-shell steps only)

Start: CN1C(=S)C1(C)S
* C/N=C(\S)C(C)=S, barrier 0.53 ± 0.02 eV
* C/N=C(\[S-])C(C)=[SH+], barrier 0.65 ± 0.02 eV  (ring opening)
* C/N=C1\SC1(C)S, barrier 0.78 ± 0.02 eV  ([1,3] shift of a group)
* C=NC(C)(S)C=S, barrier 2.33 ± 0.02 eV
Start: C=C1SC=C(C)N1S
* C=C1SCC2(C)SN12, barrier 2.45 ± 0.02 eV
* C=C=N/C(C)=C\SS, barrier 2.79 ± 0.09 eV
* C#CN(S)C(C)C=S, barrier 4.67 ± 0.02 eV
* C=CN(S)C(=C)C=S, barrier 4.74 ± 0.09 eV
Start: C[SiH2]C1=COCC1C
* C[SiH2]C(C=O)=C(C)C, barrier 2.82 ± 0.03 eV
* CC/C=C(\C=O)[SiH2]C, barrier 3.16 ± 0.02 eV
* C[SiH2]C1=C[OH+]C[C-]1C, barrier 3.74 ± 0.02 eV  (hydrogen shift)
* C[SiH2][C@@]12CO[C@@H]1[C@@H]2C, barrier 4.11 ± 0.02 eV
Start: CCCONC.CCSSCN
* CCCOCC.CNSSCN, barrier 4.31 ± 0.09 eV
Start: C/N=C(C)/C=C\N
* CN/C(C)=C\C=N, barrier 0.33 ± 0.02 eV  ([1,5] hydrogen shift)
* C.CN=C=CC=N, barrier 3.50 ± 0.02 eV  (loss of methane)
Start: C=C=C(Cl)N=C.OC1(Cl)SS1
* C=C=C(Cl)NCCl.O=C1SS1, barrier 0.39 ± 0.04 eV
Start: C/C(S)=C\CC1C=C1OCN
* C/C(S)=C\CC1CC1=O.C=N, barrier 1.51 ± 0.03 eV
* CC(=S)CCC1C=C1OCN, barrier 2.64 ± 0.03 eV  ([1,3] hydrogen shift)
Start: C=C=NC1=N[C@@H](O)[C@H](C)C1
* C#C/N=C1/C[C@@H](C)[C@H](O)N1, barrier 1.69 ± 0.03 eV  ([1,5] hydrogen shift)
* C=C=NC(=N)CC(C)C=O, barrier 2.23 ± 0.03 eV
* C=C=NC1=CC(C)C=N1.O, barrier 2.66 ± 0.03 eV  (loss of water)
* C=C=NC1=NC=C(C)C1.O, barrier 3.09 ± 0.03 eV  (loss of water)
* C=C(O)/N=C1/CC(C)C=N1, barrier 3.25 ± 0.03 eV  ([1,5] shift of a group)
* C=C=N/C(CCC)=N/C=O, barrier 3.60 ± 0.03 eV
* C=C=N[C@]1(/N=C\O)C[C@H]1C, barrier 3.74 ± 0.09 eV  ([1,3] shift of a group)
Start: C=C1PCC1=S.CCP/C=C\N
* CCPCC(N)CC1=PCC1=S, barrier 0.87 ± 0.04 eV  (addition)
Start: BC(=C=O)CC.C=C1C=NC1=O
* C=C1C=[N+]([BH2-]C(=C=O)CC)C1=O, barrier -0.16 ± 0.04 eV  (addition)
* BOC1=NC(C(=C=O)CC)C1=C, barrier 1.41 ± 0.04 eV
* B/C(=C/C)C(=O)C1NC(=O)C1=C, barrier 1.47 ± 0.04 eV  (addition)
Start: C[C@@H](N)[C@](C)(O)/C(N)=C\CF
* C[C@@H](N)[C@](C)(O)C(=N)CCF, barrier 2.60 ± 0.03 eV  ([1,3] hydrogen shift)
* C=C=C(N)[C@@](C)(O)[C@@H](C)N.F, barrier 3.12 ± 0.03 eV  (loss of hydrogen fluoride)
* CC(=O)/C(N)=C\CF.CCN, barrier 4.00 ± 0.03 eV
* CC(=O)C(C)N.N/C=C/CF, barrier 4.04 ± 0.03 eV
* C.CC(N)C(=O)/C(N)=C\CF, barrier 4.08 ± 0.03 eV  (loss of methane)
* C[C@H]1N[C@@H](CF)[C@@H](N)[C@@]1(C)O, barrier 4.66 ± 0.03 eV
Start: COC1=C(C)OCN1S
* COC1=NCOC1(C)S, barrier 1.55 ± 0.09 eV  ([1,3] shift of a group)
* CO[C@@]12SN1CO[C@H]2C, barrier 1.75 ± 0.03 eV
* CC1(C)OCN(S)C1=O, barrier 2.00 ± 0.09 eV  ([1,3] shift of a group)
* COC1=[N+](S)[CH-]OC1C, barrier 2.97 ± 0.03 eV  (hydrogen shift)